[3,3] sigmatropic shift, calculated barrier (electronic energies, gas phase; closed-shell steps only; machine-learned potential)

barrier in kJ/mol
C=CC(CC)SC#CC → CC/C=C/CC(C)=C=S: 90 ± 3
C#COC(SNO)C1=NC1 → O=C=CN1C/C1=C\SNO: 97 ± 3
CNNC(C#CCl)OC=S → CNNC=C=C(Cl)SC=O: 98 ± 3
C=CC(CC)SC#CC → CC/C=C\CC(C)=C=S: 107 ± 3
C=C1NC1/C(O)=C/N → N=C1C=C(O)C(N)C1: 109 ± 9
NN=C=NC1C=C1 → N#CN(N)C1C=C1: 118 ± 2
CCC#CC(=O)OC(C)=O → CCC(=C=C=O)OC(C)=O: 139 ± 2
CC(=O)SON=C=NN → CC(=S)O/C(N=O)=N\N: 156 ± 3
C=C(N)C(=O)OC(C)=O → CC(=O)OCC(N)=C=O: 178 ± 3
C=C1CN=NCN1S → C=NN1CC(=NS)C1: 244 ± 9
C=NN1CC(CO)=CC1C → C/C=C\C1(CO)CN=NC1: 281 ± 3
C/C=C1/C(N)C=NOP1CC → CC/P=C1\[C@H](C)[C@H](N=O)[C@H]1N: 305 ± 3